Dissociation, calculated reaction energy and barrier (gas phase, electronic energies; products in contact; from a machine-learned potential, ±0.5 kcal/mol)

reaction energy, barrier in kcal/mol
CP(C)C[N+]#N | C=[P+](C)C.N#N | -33 | 2
C#CC[N+]#N | N#N.[CH+]=C=C | -1 | 2
NC(Cl)(NC=O)C(S)S | N/C(=[NH+]\C=O)C(S)S.[Cl-] | 0 | 9
[O-]C(F)/C=C\Cl | O=C/C=C\Cl.[F-] | 9 | 10
CC[N+]#N | N#N.[CH2+]C | 10 | 11
C=CC(N)SC(F)=S | C=CC=[NH2+].FC(=S)[S-] | 19 | 27